Isomers by computed energy, kJ/mol (gas phase, electronic energies; best shapes found; ±2 kJ/mol)

CO[C@H]1CNC(=O)[C@H]1C  0
COC(=O)/C(C)=C\CN  45
COC(CN)C(C)=C=O  146

---

COc1cc(C)on1  0
CC1COC=C1N=O  118
CC#CC(N=O)OC  289
C=C=C1C(OC)N1O  367